Calculated reactions, lowest barriers found (electronic energies, gas phase; products apart; closed-shell steps only)

Reactions of CC#CCC(N=O)c1ccccc1

| product | barrier (kJ/mol) | reaction energy (kJ/mol) |
|---|---|---|
| CC#CC/C(=N\O)c1ccccc1 | 274 ± 4 | -76 ± 4 |
| CC#CCC1=NO[C@H]2C=CC=C[C@@H]12 | 274 ± 4 | 20 ± 4 |


Reactions of CSCC(N=O)OC(C)=O

| product | barrier (kJ/mol) | reaction energy (kJ/mol) |
|---|---|---|
| CSCC1=NOC(C)(O)O1 | 151 ± 3 | -86 ± 3 |
| C/[S+]=C/C(N[O-])OC(C)=O | 179 ± 3 | 101 ± 3 |
| CC(=O)O.CS/C=C/N=O | 223 ± 3 | 39 ± 3 |
| CSC/C(=N\O)OC(C)=O | 266 ± 3 | -66 ± 3 |
| C=C(O)OC(CSC)N=O | 322 ± 3 | 113 ± 3 |


Reactions of O[C@]12C[C@H](O1)SCN2

| product | barrier (kJ/mol) | reaction energy (kJ/mol) |
|---|---|---|
| O=C1CC(O)SCN1 | 83 ± 3 | -112 ± 2 |
| NCSC1CC(=O)O1 | 158 ± 2 | -36 ± 2 |
| C=C(O)NCSC=O | 165 ± 2 | -12 ± 2 |
| C=CSCNC(=O)O | 207 ± 2 | -108 ± 2 |


Reactions of NC1(C#CBr)CC=C1[SiH3]

| product | barrier (kJ/mol) | reaction energy (kJ/mol) |
|---|---|---|
| C=C/C([SiH3])=C(/N)C#CBr | 101 ± 3 | -54 ± 3 |
| C=C/C([SiH3])=C(\N)C#CBr | 144 ± 3 | -65 ± 3 |
| NC(=C=CBr)CC=C=[SiH2] | 202 ± 3 | 38 ± 3 |
| C#CBr.N=C1CC=C1[SiH3] | 278 ± 3 | 77 ± 3 |
| [SiH3]C1=CCC12N/C2=C/Br | 352 ± 3 | 3 ± 3 |


Reactions of CC(=O)CCN=O

| product | barrier (kJ/mol) | reaction energy (kJ/mol) |
|---|---|---|
| CC1(O)CC=NO1 | 141 ± 2 | -85 ± 2 |
| C/C([O-])=C/C[NH+]=O | 185 ± 2 | 123 ± 2 |
| CC1=CCN(O)O1 | 209 ± 2 | 97 ± 2 |
| CC(=O)C/C=N/O | 258 ± 2 | -57 ± 2 |
| C/C(O)=C/CN=O | 294 ± 2 | 38 ± 2 |


Reactions of C#COCN

| product | barrier (kJ/mol) | reaction energy (kJ/mol) |
|---|---|---|
| C=C=O.C=N | 80 ± 2 | -51 ± 2 |
| NCC=C=O | 141 ± 2 | -137 ± 2 |